Computed reactions, easiest found (gas phase, electronic energies; products apart; ±0.5 kcal/mol)

C=NCC=O

| product | barrier (kcal/mol) | reaction energy (kcal/mol) |
|---|---|---|
| C#N.C=CO | 51 | 7 |
| C1OC2CN12 | 57 | 34 |
| C1=NCOC1 | 58 | -7 |
| C=[NH+]/C=C\[O-] | 62 | 10 |
| C=N/C=C/O | 65 | 3 |
| C=N/C=C\O | 75 | -1 |

C=NCOC(F)(F)F

| product | barrier (kcal/mol) | reaction energy (kcal/mol) |
|---|---|---|
| F.O=C(F)F.[CH]N=C | 52 | 53 |
| C=NCF.O=C(F)F | 57 | 10 |
| C/N=C/OC(F)(F)F | 78 | -5 |